Calculated relative energies of isomers, kJ/mol (gas phase, electronic energies; best shapes found; from a machine-learned potential, ±3 kJ/mol)

| isomer | energy |
|---|---|
| CO[C@@H]1CNC(=O)[C@@H]1C | 0 |
| C/C=C(\CNC=O)OC | 72 |
| C=C(OC)C(C)OC=N | 132 |
| C=CC1(OC)CNCO1 | 144 |

| isomer | energy |
|---|---|
| CCOC1CNC=C1C | 0 |
| CCO/C(C)=C(\C)C=N | 11 |
| CCO[C@@H]1C=[NH+][CH-][C@@H]1C | 137 |

| isomer | energy |
|---|---|
| C=CC(=C)C1C=CC=CC1=O | 0 |
| C=C=CCOc1ccccc1 | 21 |
| C=C1[C@@H]2C=C[C@H]3C(=C2)OC[C@@H]13 | 128 |

| isomer | energy |
|---|---|
| CN1SC(=O)C(Br)N1C | 0 |
| CN1SC(O)=C(Br)N1C | 71 |
| CN(S)N(C)C(Br)=C=O | 143 |
| CN1SC([O-])=C(Br)[NH+]1C | 149 |
| C/N=C(/Br)C([O-])=[SH]#[N+]C | 165 |
| CN([S-])[NH+](C)C(Br)=C=O | 280 |